Computed reactions, easiest found (electronic energies, gas phase; products apart; closed-shell steps only)

Reactions of C/C(N)=C\C/C(C)=C(\C)S
  C=C(N)[C@@H]1C[C@@H](C)[C@]1(C)S   barrier 60.5 ± 2.1 kcal/mol   ΔE = 1.8 ± 0.7 kcal/mol
  C.CC(=C=S)C/C=C(\C)N   barrier 100.1 ± 0.7 kcal/mol   ΔE = 21.2 ± 0.7 kcal/mol